Computed activation energies (gas phase, electronic energies; ±2 kJ/mol)

BC1=NSC(C)(C)C1
- CC1(C)CC2BN2S1: barrier 210 kJ/mol
- BC1=CC(C)(C)[SH+][N-]1: barrier 220 kJ/mol  (hydrogen shift)
- B=C1CC(C)(C)SN1: barrier 276 kJ/mol  ([1,3] hydrogen shift)
- B/C(CC(=C)C)=N/S: barrier 283 kJ/mol